Substituent effects on [R]c1cncs1 ([1,2] hydrogen shift), calculated (gas phase, no zero-point energy; closed-shell steps only; lowest routes found)

R = propynyl: CC#Cc1cncs1 → CC#CC1[C]N=CS1

R,barrier / kJ/mol,reaction energy / kJ/mol
ethynyl,358 ± 2,320 ± 9
propynyl,355 ± 2,320 ± 9
cyanomethyl,336 ± 2,293 ± 9
formyl,354 ± 2,316 ± 9
carboxy,367 ± 2,318 ± 9
acetyl,349 ± 2,310 ± 9